Lowest calculated barriers found (gas phase, electronic energies; reactants and products apart; closed-shell steps only)

reaction, barrier, reaction energy (kcal/mol)
C=C(C)N(C)C.CC1CC=C1Br>>C=C(C[C@@H]1C[C@@H](C)[C@H]1Br)N(C)C  30.6 ± 0.8  -27.5 ± 0.8
C=C(C)N(C)C.CC1CC=C1Br>>CC1=C(Br)[C@@H](C[C@H](C)N(C)C)C1  33.0 ± 0.8  -21.5 ± 0.8
C/C=C/OOC(=O)CC>>CCC(=O)OC(C)C=O  13.8 ± 2.0  -70.2 ± 0.4
C/C=C/OOC(=O)CC>>CCC(=O)O[C@@H]1O[C@H]1C  20.0 ± 2.0  -52.5 ± 0.4
C#CC(F)(F)F>>FC=C=C(F)F  71.3 ± 0.5  16.8 ± 0.4
C#CC(F)(F)F>>FC1=CC1(F)F  87.1 ± 0.5  25.7 ± 0.5
CC(Cl)=C1CC1.O=CN=C=C=S>>CC1(Cl)C(=S)/C(=N\C=O)C12CC2  3.2 ± 2.2  -60.5 ± 2.2
CC(Cl)=C1CC1.O=CN=C=C=S>>CC1(Cl)C(=S)/C(=N/C=O)C12CC2  3.7 ± 2.2  -60.2 ± 2.2
CC(Cl)=C1CC1.O=CN=C=C=S>>C=C(Cl)C1(C(O)N=C=C=S)CC1  25.0 ± 2.2  -24.6 ± 2.2
CC(=N)C(O)P.CCOC(O)Cl>>CCOC=O.C[C@@](N)(Cl)[C@@H](O)P  13.1 ± 0.8  -16.7 ± 0.8
C=CC(C=C)C(C)(N)F>>C=CC(C=C)=C(C)N.F  42.0 ± 0.6  12.9 ± 0.6
C=CC(C=C)C(C)(N)F>>C=CC(C=C)C(C)=N.F  42.8 ± 0.6  17.8 ± 0.6
C=CC(C=C)C(C)(N)F>>C=C(N)F.C=C/C=C/C  66.6 ± 0.6  23.8 ± 0.6
C=CC(C=C)C(C)(N)F>>CC(N)(F)C1=CCCC1  69.0 ± 0.7  -19.0 ± 0.6
C=CC(C=C)C(C)(N)F>>C#C.C/C=C\C(C)(N)F  78.7 ± 0.6  39.6 ± 0.6
C=CC(C=C)C(C)(N)F>>C=CCC=C.CC(=N)F  101.6 ± 0.6  18.8 ± 0.6
C=CC(C=C)C(C)(N)F>>C[C@@](N)(F)[C@@H]1C=CCC1  108.2 ± 0.7  -18.6 ± 0.6